Calculated reactions, lowest barriers found (electronic energies, gas phase; reactants and products apart; closed-shell steps only; machine-learned potential, ±3 kJ/mol)

# C=CC(CON)C(C)C

| product | reaction energy (kJ/mol) | barrier (kJ/mol) |
|---|---|---|
| CC(C)[C@H]1CON[C@@H]1C | -77 | 226 |
| C/C=C/CON.C=CC | +93 | 246 |

* * *

# Br.COC(=O)OCCC#N

| product | reaction energy (kJ/mol) | barrier (kJ/mol) |
|---|---|---|
| COC(=O)OCCC(=N)Br | -21 | 125 |
| COC(=O)Br.N#CCCO | +46 | 144 |